Isomers by computed energy, kcal/mol (gas phase, electronic energies; best shapes found; ±0.6 kcal/mol)

isomer,energy
CC1=C(P(C)C)CC=C1,0.0
CC1=CCC=C1P(C)C,0.7
CC1=C(P(C)C)C=CC1,0.8
CP(C)C1=C2CC2CC1,49.2

---

isomer,energy
CN1CCNCC1=O,0.0
C=NCC(=O)N(C)C,18.4
C/N=C/CNCC=O,32.6
CN1CCN2CC12O,40.4
CN1C[CH-][NH2+]CC1=O,57.9
CN1[CH-]C[NH2+]CC1=O,65.7

---

isomer,energy
C/C=N/C1=CCC(Cl)=N1,0.0
C=CNC1=NC(Cl)=CC1,0.5
C/C=N/C1=NC(Cl)=CC1,1.1
C/C=N/C1C=CC(Cl)=N1,4.9

---

isomer,energy
C=C(C)/C(=C/NS)CC,0.0
CCC1=C(C)CC1NS,7.5
C=C(C)C1(CNS)CC1,12.2